Easiest reactions found, calculated (electronic energies, gas phase; products apart; closed-shell steps only; from a machine-learned potential)

# C/C(N)=C(/CO)C(=O)CS
→ C=C(N)/C(CO)=C(\O)CS: ΔE = 66 ± 3 kJ/mol, barrier 130 ± 3 kJ/mol
→ C=C(C(C)=N)C(=O)CS.O: ΔE = 65 ± 3 kJ/mol, barrier 154 ± 3 kJ/mol
→ CC(=N)C(CO)C(=O)CS: ΔE = 14 ± 3 kJ/mol, barrier 237 ± 3 kJ/mol


# COC(=S)C(=S)C1CO1
→ COC1=[S+]CC([O-])C1=S: ΔE = 115 ± 9 kJ/mol, barrier 157 ± 3 kJ/mol
→ COC(=S)C1=[S+]C1C[O-]: ΔE = 219 ± 9 kJ/mol, barrier 229 ± 9 kJ/mol
→ C=O.S=C=C(S)C1CO1: ΔE = 120 ± 3 kJ/mol, barrier 259 ± 3 kJ/mol
→ COC(=S)/C(S)=C1/CO1: ΔE = 23 ± 3 kJ/mol, barrier 280 ± 3 kJ/mol


# C1C[C@@H]2N[C@@H](NS2)O1
→ OCCC1NC=NS1: ΔE = -16 ± 2 kJ/mol, barrier 199 ± 2 kJ/mol
→ SNC1N=CCCO1: ΔE = 40 ± 2 kJ/mol, barrier 215 ± 2 kJ/mol
→ N=COCCC=S=N: ΔE = 123 ± 2 kJ/mol, barrier 230 ± 2 kJ/mol
→ NSC1CCOC=N1: ΔE = -1 ± 2 kJ/mol, barrier 244 ± 2 kJ/mol
→ NC1CCOC=NS1: ΔE = 19 ± 2 kJ/mol, barrier 265 ± 2 kJ/mol


# N/C(Cl)=C1/CC1=O
→ N=C(Cl)C1=C(O)C1: ΔE = 39 ± 2 kJ/mol, barrier 97 ± 2 kJ/mol
→ Cl.N=C=C1CC1=O: ΔE = 96 ± 2 kJ/mol, barrier 177 ± 2 kJ/mol
→ N=C(Cl)C1CC1=O: ΔE = -44 ± 2 kJ/mol, barrier 220 ± 2 kJ/mol
→ NC1(Cl)OC2=C1C2: ΔE = 290 ± 2 kJ/mol, barrier 299 ± 2 kJ/mol


# CO[C@@H]1OC=C([C@H]2CCO2)S1
→ C=CC1=COC(OC)S1.C=O: ΔE = 31 ± 3 kJ/mol, barrier 215 ± 9 kJ/mol
→ C=C.COC1OC=C(C=O)S1: ΔE = 13 ± 3 kJ/mol, barrier 255 ± 3 kJ/mol
→ COC1=[S+][C-](C2CCO2)CO1: ΔE = 184 ± 3 kJ/mol, barrier 297 ± 3 kJ/mol


# C=C(N)C/C(CC)=C(/C)O
→ CC[C@@]12C[C@]1(N)C[C@]2(C)O: ΔE = 69 ± 3 kJ/mol, barrier 263 ± 3 kJ/mol


# C[C@@H]1C(=O)[C@@](N)(O)N[C@@H]1N
→ CC(C(=O)C(N)=O)C(N)N: ΔE = -43 ± 3 kJ/mol, barrier 150 ± 3 kJ/mol
→ C[C@@H]1C(=O)C(N)=N[C@@H]1N.O: ΔE = 5 ± 3 kJ/mol, barrier 185 ± 3 kJ/mol
→ C[C@@H]1C(=O)C(O)=N[C@@H]1N.N: ΔE = 35 ± 3 kJ/mol, barrier 229 ± 3 kJ/mol
→ C[C@H]1[C@@H](N)N2[C@](N)(O)[C@]12O: ΔE = 174 ± 3 kJ/mol, barrier 352 ± 3 kJ/mol


# CN(CO)OC#C/C=C\CN
→ C=NCO.NC/C=C\C=C=O: ΔE = -191 ± 3 kJ/mol, barrier 63 ± 3 kJ/mol
→ C/N=C\O.NC/C=C\C=C=O: ΔE = -236 ± 3 kJ/mol, barrier 72 ± 3 kJ/mol
→ CN(CO)OC=C=C/C=C\N: ΔE = -58 ± 3 kJ/mol, barrier 246 ± 3 kJ/mol
→ C=CC#CON(C)CO.C=N: ΔE = 100 ± 3 kJ/mol, barrier 314 ± 9 kJ/mol